Calculated start, saddle point and product (electronic energies, gas phase; ±2 kJ/mol)

C=CC[SiH](C)C=C → C=CCC/C=[SiH]/C ([3,3] sigmatropic shift)

Reactant (Å):
C 2.22 -1.86 0.15
C 2.09 -0.54 0.26
C 1.32 0.33 -0.68
Si -0.36 0.81 0.03
C -1.14 2.14 -1.03
C -1.46 -0.68 0.12
C -1.85 -1.24 1.27
H 2.76 -2.43 0.89
H 1.78 -2.40 -0.67
H 2.54 -0.04 1.11
H 1.15 -0.20 -1.63
H 1.87 1.24 -0.91
H -0.17 1.30 1.42
H -1.29 1.78 -2.04
H -0.50 3.02 -1.07
H -2.10 2.44 -0.62
H -1.81 -1.15 -0.80
H -1.54 -0.83 2.23
H -2.49 -2.12 1.30

Transition state (Å), 147 kJ/mol above it:
C 1.03 -1.82 0.49
C 1.74 -0.55 0.49
C 1.55 0.39 -0.50
Si -0.65 1.01 0.00
C -1.27 2.16 -1.33
C -1.24 -0.63 0.14
C -0.50 -1.55 1.02
H 1.47 -2.55 1.16
H 0.93 -2.24 -0.51
H 2.16 -0.22 1.43
H 1.31 0.05 -1.50
H 2.04 1.35 -0.43
H -0.27 1.74 1.22
H -1.53 1.60 -2.22
H -0.50 2.89 -1.59
H -2.14 2.71 -0.99
H -1.78 -1.07 -0.69
H -0.38 -1.18 2.04
H -0.95 -2.54 1.08

Product (Å), at 116 kJ/mol:
C 1.07 -1.80 0.39
C 2.07 -0.70 0.48
C 2.59 -0.05 -0.56
Si -1.27 1.21 0.12
C -2.16 2.25 -1.13
C -1.06 -0.48 -0.02
C -0.31 -1.37 0.94
H 1.42 -2.65 0.98
H 0.96 -2.13 -0.64
H 2.36 -0.39 1.48
H 2.32 -0.31 -1.58
H 3.30 0.76 -0.43
H -0.76 1.92 1.30
H -2.54 1.63 -1.93
H -1.49 3.00 -1.56
H -2.99 2.79 -0.67
H -1.45 -0.98 -0.90
H -0.16 -0.86 1.89
H -0.90 -2.26 1.15

Bond lengths, start to saddle to product (Å; atoms in order): C3–Si4 1.88, 2.34, 4.11; C1–C7 4.27, 1.64, 1.54